[R]CC(=O)F with bromide (loss of fluoride): calculated barriers for 11 substituents R (gas phase, no zero-point energy; relative to the pair in contact; products in contact; closed-shell steps only; lowest routes found)

R = methyl: CCC(=O)F.[Br-] → CCBr.[C-]#[O+].[F-]

| R | barrier (kJ/mol) | reaction energy (kJ/mol) |
|---|---|---|
| isopropenyl | 256 ± 2 | 193 ± 3 |
| H | 257 ± 1 | 212 ± 2 |
| methyl | 264 ± 2 | 201 ± 2 |
| cyclopropyl | 267 ± 3 | 202 ± 3 |
| propargyl | 276 ± 2 | 201 ± 3 |
| chloromethyl | 278 ± 2 | 202 ± 2 |
| cyanomethyl | 278 ± 3 | 195 ± 3 |
| aminomethyl | 278 ± 2 | 214 ± 2 |
| 2-oxopropyl | 280 ± 3 | 196 ± 3 |
| tert-butyl | 291 ± 3 | 192 ± 3 |
| carboxymethyl | 315 ± 3 | 232 ± 3 |